Lowest calculated barriers found (gas phase, electronic energies; reactants and products apart; closed-shell steps only; machine-learned potential)

From C=C(COC)C1=C(O)C(O)P1
1. C=C(COC)C(=P)/C(O)=C/O; Ea = 126 ± 3 kJ/mol; reaction energy +25 ± 3 kJ/mol
2. C=C(COC)C(=P)/C(O)=C\O; Ea = 162 ± 3 kJ/mol; reaction energy +60 ± 3 kJ/mol
3. C=C(C)C1=C(O)C(O)P1.C=O; Ea = 210 ± 3 kJ/mol; reaction energy +49 ± 3 kJ/mol
4. COC/C(C)=C1/P2[C@@H](O)[C@]12O; Ea = 222 ± 3 kJ/mol; reaction energy +48 ± 3 kJ/mol
5. C=C(COC)C(=P)C(O)C=O; Ea = 361 ± 3 kJ/mol; reaction energy +28 ± 3 kJ/mol

---

From CCC1=CCOP1
1. CCc1ccop1.[H][H]; Ea = 166 ± 2 kJ/mol; reaction energy +44 ± 2 kJ/mol
2. CC[C@@H]1[C@H]2COP12; Ea = 223 ± 9 kJ/mol; reaction energy +56 ± 2 kJ/mol
3. CCC1=CC[OH+][P-]1; Ea = 274 ± 2 kJ/mol; reaction energy +200 ± 2 kJ/mol
4. CCC(=P)CC=O; Ea = 296 ± 2 kJ/mol; reaction energy +72 ± 2 kJ/mol
5. C1=CCOP=1.CC; Ea = 462 ± 9 kJ/mol; reaction energy +308 ± 2 kJ/mol

---

From CC1=C=C(O)CC=CC1
1. CC1=CC(=O)CC=CC1; Ea = 135 ± 2 kJ/mol; reaction energy -162 ± 2 kJ/mol
2. C=CCCC(=O)C#CC; Ea = 280 ± 2 kJ/mol; reaction energy -21 ± 2 kJ/mol
3. C=CCCC(C)=C=C=O; Ea = 311 ± 2 kJ/mol; reaction energy -7 ± 2 kJ/mol
4. C/C=C\CC(C)=C=C=O; Ea = 352 ± 2 kJ/mol; reaction energy -14 ± 2 kJ/mol

---

From C/C(BN)=C\O.COC(=S)ON
1. CO[C@@](S)(ON)[C@](C)(BN)C=O; Ea = 138 ± 4 kJ/mol; reaction energy -13 ± 4 kJ/mol
2. COC1(S)O[NH2+][BH-](N)C1(C)C=O; Ea = 165 ± 4 kJ/mol; reaction energy -39 ± 4 kJ/mol
3. COC(ON)SO/C=C(\C)BN; Ea = 341 ± 4 kJ/mol; reaction energy +77 ± 4 kJ/mol

---

From C[C@@H]1C[C@@]1(CS)[SiH](C)C
1. C=C(CC(C)S)[SiH](C)C; Ea = 286 ± 3 kJ/mol; reaction energy -26 ± 3 kJ/mol
2. C=C(C)C(CS)[SiH](C)C; Ea = 288 ± 9 kJ/mol; reaction energy -26 ± 3 kJ/mol
3. CCC/C(=C/S)[SiH](C)C; Ea = 292 ± 9 kJ/mol; reaction energy -28 ± 3 kJ/mol
4. CCC/C(=C\S)[SiH](C)C; Ea = 301 ± 9 kJ/mol; reaction energy -38 ± 3 kJ/mol

---

From CN1CC(=O)CCC1(C)C
1. C=NC(C)(C)CCC(=C)O; Ea = 259 ± 3 kJ/mol; reaction energy +78 ± 3 kJ/mol
2. CN1C=C(O)CCC1(C)C; Ea = 291 ± 3 kJ/mol; reaction energy +31 ± 3 kJ/mol
3. CN1CC(O)=CCC1(C)C; Ea = 320 ± 3 kJ/mol; reaction energy +35 ± 3 kJ/mol
4. CN1CC(C=O)CC1(C)C; Ea = 343 ± 3 kJ/mol; reaction energy +20 ± 3 kJ/mol
5. C=[N+](CC(=O)CC)[C-](C)C; Ea = 352 ± 3 kJ/mol; reaction energy +190 ± 3 kJ/mol

---

From CC1NCC=C(Cl)O1
1. C=CC(=O)Cl.CC=N; Ea = 105 ± 2 kJ/mol; reaction energy +57 ± 2 kJ/mol
2. C/C=N\CCC(=O)Cl; Ea = 172 ± 2 kJ/mol; reaction energy -22 ± 2 kJ/mol
3. C=CO/C(Cl)=C\CN; Ea = 326 ± 2 kJ/mol; reaction energy +105 ± 2 kJ/mol

---

From C=COC(C)(CS)C(C)(C)C
1. C/C(=C\S)C(C)(C)C.CC=O; Ea = 174 ± 3 kJ/mol; reaction energy +3 ± 3 kJ/mol
2. C=C(CS)C(C)(C)C.CC=O; Ea = 179 ± 3 kJ/mol; reaction energy +17 ± 3 kJ/mol
3. CC(C)(C)C1(C)CSCCO1; Ea = 313 ± 3 kJ/mol; reaction energy -86 ± 3 kJ/mol
4. C=COC(C)C(C)(C)C.C=S; Ea = 339 ± 3 kJ/mol; reaction energy +92 ± 3 kJ/mol
5. C[C@@H]1CC(C)(C)[C@@](C)(CS)O1; Ea = 357 ± 3 kJ/mol; reaction energy -99 ± 3 kJ/mol
6. C=CO/C(C)=C/S.CC(C)C; Ea = 433 ± 3 kJ/mol; reaction energy +71 ± 3 kJ/mol